Calculated reactions, lowest barriers found (electronic energies, gas phase; ±9 kJ/mol)

Reactions of O=NC1=CCS1
1. C=CC(=S)N=O; reaction energy 2 kJ/mol, barrier 125 kJ/mol  (ring opening)